Addition, calculated barrier and reaction energy (gas phase, no zero-point energy; relative to separate molecules; closed-shell steps only; machine-learned potential, ±0.8 kcal/mol)

barrier, reaction energy in kcal/mol
CC(C#N)CS.OC1=CN1>>C[C@H](CS)C(=N)[C@H]1N=C1O  4.6  -47.3
O=C1N=CC1O.O=C1NSSN1>>O=C1N[C@H](OC2=NSSN2)[C@H]1O  7.9  -25.0
O=C1N=CC1O.O=C1NSSN1>>O[C@H]1C=N[C@]1(O)OC1=NSSN1  11.3  -4.7
CC=C=NCCl.N=CC(=O)O>>CC/C(=N/CCl)OC(=O)C=N  15.4  -25.7
C/C=N/C=O.C=CO[SiH2]C>>C=CO[SiH](C)O/C=N\CC  16.4  -47.2
BrC1=NOC2=C1S2.C=C=NB=O>>C#CN(B=O)[C@]12S[C@H]1ON=C2Br  17.7  -56.6
C=CC(C)=S.C=CNC(F)F>>C=CC(=C)SC(C)NC(F)F  24.2  -15.9
CC(F)C(N)=O.NC1=C(Cl)OC1>>C[C@H](F)[C@@](N)(O)[C@]1(Cl)OCC1=N  32.9  -10.7
C=C(C)SCBr.FCC1CC=N1>>CC(C)(SCBr)C1CC(CF)=N1  34.0  -27.6
C/N=C\Cl.FC1=CCCO1>>C=N[C@H](Cl)[C@]1(F)CCCO1  36.9  -28.3
C=NC1C=NC1.NNSCS>>C=N[C@H]1CN[C@H]1N(N)SCS  40.6  -22.9
CC(=O)C(C)O.NCC=S>>C=C(OSCCN)C(C)O  40.7  +9.9
C/C(N)=N\O.C=C(N)C(=C)Cl>>C=C(N)[C@H](Cl)C[C@@](C)(N)N=O  42.4  -4.8
C[C@H]1[C@H]2CN1N2.O=N/C(S)=C/F>>O/N=C(/S)[C@H](F)C[C@H]1[C@H]2CN1N2  42.4  -35.5
C=C1CN1CS.C[C@H]1N[C@@H]1P>>C[C@H]1N[C@@H]1P[C@]1(C)CN1CS  43.2  -34.2
N=C1CC1=C=O.O=COCBr>>NC1=C(C(=O)C(Br)OC=O)C1  44.9  -24.9
CC(F)C(N)=O.NC1=C(Cl)OC1>>C/C(F)=C(\N)O[C@]1(N)CO[C@H]1Cl  47.3  +4.2
C1CPCNO1.O=C=C=C(O)P>>O=C=C(C(O)P)P1CCONC1  49.2  -26.9
C=CC(C)=S.C=CNC(F)F>>C=CC(C)SN(C=C)C(F)F  60.4  -7.1
N=C1CC1=C=O.O=COCBr>>N=C1C[C@H]1C(=O)[C@H](Br)OC=O  62.7  -31.8
CC1=C(P)C1=O.CC1N=CCN1>>C[C@]1(C[C@H]2N=CCN2)C(O)=C1P  76.0  -4.6
CC/C=C/CC.O=c1[nH]sc(=O)o1>>CC/C=C/CCC1(O)OC(=O)NS1  83.1  -3.8
C=CSC(O)O.CC(C)=NC=N>>CC(C)=NC(=N)C(C)SC(O)O  86.3  -33.9
C=CCNCS.OCCCCS>>OCC(CCS)CCCNCS  94.3  -23.5
C/C=C1\NCS1.C[C@H](S)[C@H](C)S>>C[C@@H]([C@@H]1NCS1)[C@@](C)(S)[C@H](C)S  96.3  -14.6